Computed activation energies (gas phase, no zero-point energy; relative to separate molecules; closed-shell steps only; from a machine-learned potential)

N/C(O)=C(\P)C1CCO1

| product | barrier (kJ/mol) | kind |
|---|---|---|
| NC(=O)/C(P)=C/CCO | 101 ± 3 |  |
| [NH3+]/C([O-])=C(\P)C1CCO1 | 184 ± 3 | [1,3] hydrogen shift |
| CCO/C=C(\P)C(N)=O | 197 ± 3 |  |

* * *

CC(S)SC=O.S=C1NOCO1

| product | barrier (kJ/mol) | kind |
|---|---|---|
| C[C@@H](S)S[C@@H](O)N1OCOC1=S | 127 ± 4 | addition |
| C[C@@H](SC=O)S[C@]1(S)NOCO1 | 128 ± 4 | addition |
| CC(S)SCOSC1=NOCO1 | 234 ± 4 | addition |

* * *

C=C(C)CO/C(OCOC)=[O+]/C

| product | barrier (kJ/mol) | kind |
|---|---|---|
| C=C(C)CO/C=[O+]/C.C=O.C=O | 244 ± 2 |  |

* * *

CC(C)[C@@H]1CS[C@H]1C

| product | barrier (kJ/mol) | kind |
|---|---|---|
| C=CC(CS)C(C)C | 251 ± 9 |  |
| CCC(C=S)C(C)C | 293 ± 9 |  |
| C=CC(C)C.CC=S | 298 ± 9 | retro-[2+2] cycloaddition |

* * *

C#COC1CO1.C=C(C#N)NC

| product | barrier (kJ/mol) | kind |
|---|---|---|
| C=C(C/C(C#N)=N\C)OC1CO1 | 136 ± 4 | addition |
| C=C(C#N)[NH+](C)/C=[C-]/OC1CO1 | 153 ± 4 | addition |
| CNC(C)=C=NC#COC1CO1 | 295 ± 4 | addition |

* * *

CC1C=C(O)C(=O)C1

| product | barrier (kJ/mol) | kind |
|---|---|---|
| CC1CC(=O)C(=O)C1 | 331 ± 1 | [1,3] hydrogen shift |
| CC(C=C=O)/C=C/O | 371 ± 1 |  |
| CC1=CC(O)=C(O)C1 | 426 ± 1 | [1,5] hydrogen shift |
| CC(C)=CC(O)=C=O | 446 ± 2 |  |